Computed reactions and their energies (gas phase, no zero-point energy; relative to separate molecules; ±3 kJ/mol)

CSCC=[C:1]=[O:2].c1c[cH:4]o[cH:3]1 → CSC/C=[C:1]1\[O:2][C@H:3]2C=C[C@@H:4]1O2 ([4+2] cycloaddition): formed C1–C4, O2–C3; energy change +8 kJ/mol

CSC[CH:1]=[C:2]=O.c1c[cH:4]o[cH:3]1 → CSC[C@@H:1]1[C:2](=O)[C@H:4]2C=C[C@@H:3]1O2 ([4+2] cycloaddition): formed C1–C3, C2–C4; energy change -63 kJ/mol

CSC[CH:1]=C=[O:2].c1c[cH:3][cH:4]o1 → CSC[C:1]#C[O:2][CH:3]1C=CO[CH2:4]1 (addition): broken C1–H5; formed O2–C3, H5–C4; energy change +130 kJ/mol

CSC[CH:1]=C=O.c1c[cH:3]o[cH:2]1 → CSC[C:1](=C=O)[CH:2]1C=C[CH2:3]O1 (addition): broken C1–H4; formed C1–C2, H4–C3; energy change -21 kJ/mol